Calculated relative energies of isomers, kcal/mol (electronic energies, gas phase; best shapes found; ±0.7 kcal/mol)

CC1(C)C/C(=N\F)OC1N  0.0
CC(C)(CF)CNOC#N  22.0
CC1(C)CNO/C(=N/F)C1  43.8
CC1(C)CN2OC2(NF)C1  53.5
CC(C)(C=C=NF)CNO  74.5
C=C(C)CNOC(=C)NF  76.7

---

N[C@H]1C[C@@H](CO)CN1  0.0
CC(CO)CNC=N  6.3
CC(CN)COC=N  7.0
N=CCC(CN)CO  9.8